Substituent effects on [R]CC(O)(OC)C1CC1 (loss of methanol), calculated (gas phase, electronic energies; products apart; lowest routes found; from a machine-learned potential)

R = bromo: COC(O)(CBr)C1CC1 → CO.O=C(CBr)C1CC1

| R | barrier (kJ/mol) | reaction energy (kJ/mol) |
|---|---|---|
| cyclopropyl | 175 ± 2 | 34 ± 2 |
| H | 176 ± 1 | 35 ± 1 |
| bromo | 177 ± 3 | 39 ± 3 |
| carbamoyl | 177 ± 3 | 37 ± 3 |
| 2-oxopropyl | 180 ± 2 | 34 ± 2 |
| dimethylphosphino | 191 ± 3 | 29 ± 3 |
| trifluoromethoxy | 192 ± 4 | 48 ± 4 |
| acetyl | 205 ± 2 | 52 ± 2 |